Isomers by computed energy, kcal/mol (gas phase, no zero-point energy; best shapes found; from a machine-learned potential)

CC(=O)C(=S)C(=O)Br < CC(=O)C(=O)C(=S)Br < C=C(O)C(=O)C(=S)Br < C=C1OC(S)(Br)C1=O
0.0, 6.2 ± 0.6, 14.7 ± 0.6, 24.5 ± 0.6

CS/C(=N/O)C(S)CN=N < CS/C(=N\O)NNCC=S < CSN([O-])C1=[NH+]NCC1S < CS[C@]1(N=O)NNC[C@H]1S
0.0, 7.7 ± 0.7, 9.7 ± 0.7, 9.8 ± 0.7

O=C1CNCNS1 < C=NSC(=O)CN < N/C=C1\OCNS1 < C=NS/C(O)=C\N < C/N=[S+]\C([O-])=C\N < NCC12OCN1S2
0.0, 8.0 ± 0.5, 14.2 ± 0.5, 21.6 ± 0.5, 35.0 ± 2.1, 41.0 ± 0.5

C=CC#CCNC=O < CC#CC1=CNCO1 < C=C=C=C1CNCO1 < C=C=C=C(O)CN=C < CC#C[C@]12CN[C@H]1O2
0.0, 13.3 ± 0.6, 22.2 ± 0.6, 29.8 ± 0.6, 41.4 ± 0.6

NCNC#CC1=NCCC1 < NCN=C=C=C1CCCN1 < CCCN=C=C=C=NCN
0.0, 1.2 ± 0.7, 16.8 ± 0.7

CC1=C[C@H](C)[C@@H](O)O1 < CC1=CC(C)(O)OC1 < CC(=O)/C=C(/C)CO < C/C(O)=C/C(C)=C/O < C=C(/C=C(\C)O)CO < CC(O)=C=C(C)CO
0.0, 1.8 ± 0.3, 4.8 ± 0.3, 11.9 ± 0.3, 18.7 ± 0.3, 31.0 ± 0.3

CCC1=C(C)C(C)C([SiH3])=N1 < C/C=C1/[SiH2]C(C)[C]N1CC < CC#CN(CC)/C([SiH3])=C\C < C=C/C([SiH3])=[N+](\[C-]=C\C)CC
0.0, 42.7 ± 0.7, 49.3 ± 0.7, 70.7 ± 0.7

COC(Br)CC(N)=S < COC(CBr)C(N)=S < COC(CBr)C(=N)S < CO/C(CBr)=C(\N)S < CO/C(CBr)=C(/N)S
0.0, 2.8 ± 0.6, 16.6 ± 0.6, 19.3 ± 0.6, 19.8 ± 0.6

N=C1C=CCO1 < C1=CCON=C1 < C1=NO[C@H]2C[C@@H]12 < C1=CNOC=C1 < C=C/C=C\N=O < [C]1C=CCON1
0.0, 42.2 ± 0.4, 47.7 ± 0.4, 51.5 ± 0.4, 60.7 ± 0.4, 76.9 ± 0.4

C=NC(C)(O)O[SiH3] < CC(/C=N/O)O[SiH3] < CC(C)(N=O)O[SiH3] < C=C(CNO)O[SiH3] < CC1(O[SiH3])CN1O < CC(O)([SiH3])CN=O
0.0, 31.7 ± 0.5, 39.0 ± 0.5, 43.1 ± 0.5, 49.6 ± 0.5, 74.5 ± 0.5